Calculated reaction energies (electronic energies, gas phase; reactants and products apart; closed-shell steps only; from a machine-learned potential)

Start: C=C(O)[C@@H]1C[C@H](CO)C1
  CC(=O)[C@@H]1C[C@H](CO)C1   ΔE -12.6 ± 0.4 kcal/mol
  C#C[C@@H]1C[C@H](CO)C1.O   ΔE 30.6 ± 0.4 kcal/mol
  C=C=C1CC(CO)C1.O   ΔE 30.9 ± 0.4 kcal/mol
  C=C=O.OCC1CCC1   ΔE 19.2 ± 0.4 kcal/mol
  C=C1C[C@H](CO)C[C@@H]1O   ΔE -14.2 ± 0.4 kcal/mol


Start: CC(=O)[C@H]1OCO[C@@H]2CC[C@@H]21
  C=COCOC(C=C)C(C)=O   ΔE 19.9 ± 0.4 kcal/mol
  CC(=O)[C@@H](OCO)[C@@H]1C=CC1   ΔE 16.7 ± 0.4 kcal/mol
  C=C1OCO[C@H](C(C)=O)[C@H]1C   ΔE -6.9 ± 0.4 kcal/mol


Start: N=NC1=CCCC1=O
  N#N.OC1=C=CCC1   ΔE 6.1 ± 0.6 kcal/mol
  N#N.O=C1C=CCC1   ΔE -56.3 ± 0.6 kcal/mol
  N=NC1=CCC=C1O   ΔE 11.3 ± 0.6 kcal/mol
  N=N/C=C/CC=C=O   ΔE 21.8 ± 0.6 kcal/mol
  N=NC1=C(O)CC=C1   ΔE 3.2 ± 0.6 kcal/mol


Start: CON1CC[C@H]1[C@H](O)S
  CON1CCC1C=S.O   ΔE 14.9 ± 0.6 kcal/mol
  CON1CCC1C=O.S   ΔE 15.0 ± 0.6 kcal/mol
  CO.OC(S)C1=NCC1   ΔE -15.1 ± 0.6 kcal/mol
  CO.O[C@H](S)[C@@H]1CC=N1   ΔE -12.5 ± 0.6 kcal/mol
  CON1CC/C1=C\O.S   ΔE 25.2 ± 0.6 kcal/mol


Start: CSC(N)=C=C(C)CO
  C=O.CC#CC(N)SC   ΔE 24.7 ± 0.6 kcal/mol
  CSC(=N)/C=C(/C)CO   ΔE -18.9 ± 0.6 kcal/mol
  CC(=C=C=N)CO.CS   ΔE 27.4 ± 0.6 kcal/mol
  C/C(CO)=C(\C)C(N)=S   ΔE -31.0 ± 0.6 kcal/mol
  CSC(N)C1=C(C)CO1   ΔE 3.1 ± 0.6 kcal/mol
  CSC1(N)C=C(C)CO1   ΔE -25.8 ± 0.6 kcal/mol
  C=O.CC=C=C(N)SC   ΔE 22.1 ± 0.6 kcal/mol


Start: COC(=C=O)C1=CC(N)S1
  COC(=C=O)C(=S)/C=C/N   ΔE -15.7 ± 0.7 kcal/mol
  CO/C(C(N)=O)=C1/C=CS1   ΔE -27.9 ± 0.7 kcal/mol
  CO/C([C]O)=C1/C=C(N)S1   ΔE 32.8 ± 0.7 kcal/mol
  C=O.NC1C=C(C#CO)S1   ΔE 30.9 ± 0.7 kcal/mol


Start: C=C[Si](C)(CO)ON
  C=C[Si](C)(N)OCO   ΔE -64.3 ± 0.6 kcal/mol
  C=C[Si](N)(CO)OC   ΔE -49.3 ± 0.6 kcal/mol
  C[Si]1(CO)CCNO1   ΔE -11.5 ± 0.6 kcal/mol
  C[Si]1(ON)CCOC1   ΔE -8.7 ± 0.6 kcal/mol
  C[C@H]1OC[Si@@]1(C)ON   ΔE 8.6 ± 0.6 kcal/mol


Start: CC[C@]1(S)CC=C(Cl)[C@@H]1C
  CCC(=S)C/C=C(/Cl)CC   ΔE 12.3 ± 0.7 kcal/mol
  C/C=C(/Cl)C(C)C(=S)CC   ΔE 12.5 ± 0.7 kcal/mol
  CC.CC1C(=S)CC=C1Cl   ΔE 16.8 ± 0.7 kcal/mol


Start: CPC(N)OC(N)=O
  C/P=C\N.NC(=O)O   ΔE 9.9 ± 0.6 kcal/mol
  CPC(N)OC(=N)O   ΔE 21.2 ± 0.6 kcal/mol
  CPC(N)O.N=C=O   ΔE 24.3 ± 0.6 kcal/mol


Start: CC(C)=C=CO.NCC=C=S
  CC(C)=C(C=O)/C(S)=C\CN   ΔE -50.1 ± 0.8 kcal/mol
  CC(C)=C=CO/C(S)=C\CN   ΔE -16.6 ± 0.8 kcal/mol


Start: CC/N=C\C(=N)N
  C/C=N/C=C(N)N   ΔE -4.2 ± 0.5 kcal/mol
  C=N/C=C(/N)NC   ΔE 8.9 ± 0.5 kcal/mol
  CCNC1N=C1N   ΔE 23.1 ± 0.5 kcal/mol


Start: O=C(N=C=S)C1=NC=CC1
  O=C1N=C([S-])[N+]2=C1CC=C2   ΔE 12.3 ± 0.8 kcal/mol
  O=C(N=C=S)C1=CCC=N1   ΔE 1.1 ± 0.7 kcal/mol
  O=C(N=C=S)C1C=CC=N1   ΔE 3.8 ± 0.7 kcal/mol